Easiest reactions found, calculated (gas phase, electronic energies; reactants and products apart; closed-shell steps only)

CC(N)C#CC=N

| product | barrier (kJ/mol) | reaction energy (kJ/mol) |
|---|---|---|
| CC(=[NH2+])C=C=C[NH-] | 265 ± 2 | 95 ± 2 |
| C#CC=N.CC=N | 288 ± 2 | 91 ± 2 |
| CC(N)=C=C=CN | 325 ± 2 | 16 ± 2 |
| CC1N/C1=C/C=N | 382 ± 2 | 11 ± 2 |

---

C=NC(=O)C(N)B(C)C

| product | barrier (kJ/mol) | reaction energy (kJ/mol) |
|---|---|---|
| C=N/C(=C/N)OB(C)C | 80 ± 3 | -101 ± 3 |
| C/N=C1/O[B-](C)(C)C1=[NH2+] | 190 ± 3 | 20 ± 3 |
| C=NC(=O)C=N.CBC | 216 ± 3 | 132 ± 3 |

---

C=C1NCOC12CC2

| product | barrier (kJ/mol) | reaction energy (kJ/mol) |
|---|---|---|
| CC1=NCOC12CC2 | 269 ± 2 | -49 ± 2 |
| C=NC(=C)C1(O)CC1 | 288 ± 2 | 33 ± 2 |
| C=CC1=C(C)NCO1 | 293 ± 9 | -55 ± 2 |
| CC(NC=O)=C1CC1 | 325 ± 3 | -39 ± 2 |
| C=C(NCO)C1=CC1 | 349 ± 2 | 116 ± 2 |

---

C=C(S)P(C)O.NOC/C=C/S

| product | barrier (kJ/mol) | reaction energy (kJ/mol) |
|---|---|---|
| CP(O)C(=S)CC(S)CCON | 92 ± 4 | -115 ± 4 |
| CP(O)[C@@](C)(S)[C@@H](C=S)CON | 97 ± 4 | -84 ± 4 |
| CP(O)[C@@](C)(S)[C@H](C=S)CON | 108 ± 4 | -94 ± 4 |
| CP(O)C(C)(S)S/C=C/CON | 136 ± 4 | -94 ± 4 |
| C=C(S)P(C)OC(S)CCON | 206 ± 4 | -68 ± 4 |